Calculated start, saddle point and product (gas phase, electronic energies; ±0.7 kcal/mol)

NCC/C=N/C1=CCCC1=O → C=C/C=N/C1=CCCC1=O.N (loss of ammonia)

Reactant (Å):
N 0.888 -1.759 -2.595
C -0.055 -2.590 -1.847
C 0.358 -2.677 -0.374
C 0.462 -1.295 0.173
N -0.515 -0.750 0.791
C -0.397 0.615 1.059
C -0.772 1.265 2.173
C -0.590 2.753 2.078
C -0.038 2.981 0.664
C 0.065 1.599 0.043
O 0.447 1.344 -1.079
H 0.706 -1.836 -3.585
H 0.758 -0.781 -2.356
H -0.047 -3.591 -2.277
H -1.084 -2.217 -1.886
H -0.393 -3.234 0.185
H 1.323 -3.179 -0.304
H 1.377 -0.742 -0.048
H -1.174 0.776 3.049
H 0.084 3.120 2.851
H -1.544 3.262 2.227
H 0.950 3.438 0.659
H -0.686 3.600 0.048

Transition state (Å), 59 kcal/mol above it:
N 0.571 -2.329 -3.063
C -0.703 -2.462 -2.214
C -0.117 -2.272 -0.847
C -0.219 -0.975 -0.260
N -0.050 -0.723 0.998
C -0.029 0.609 1.376
C -0.616 1.153 2.461
C -0.353 2.623 2.616
C 0.656 2.938 1.506
C 0.741 1.672 0.670
O 1.341 1.557 -0.379
H 0.772 -3.105 -3.688
H 0.623 -1.453 -3.573
H -1.119 -3.450 -2.386
H -1.414 -1.705 -2.538
H -0.137 -3.116 -0.168
H 1.053 -2.273 -1.943
H -0.430 -0.153 -0.957
H -1.234 0.591 3.148
H 0.034 2.858 3.609
H -1.274 3.198 2.498
H 1.649 3.141 1.908
H 0.379 3.782 0.878

Product (Å), at 7 kcal/mol:
N 0.678 -0.415 -3.247
C -0.969 -3.248 -1.583
C -0.954 -2.811 -0.319
C -0.627 -1.428 -0.022
N -0.542 -1.017 1.192
C -0.184 0.315 1.391
C -0.599 1.083 2.416
C -0.026 2.469 2.400
C 0.885 2.485 1.167
C 0.779 1.094 0.565
O 1.389 0.703 -0.407
H 1.313 -0.843 -3.907
H 0.408 0.473 -3.649
H -1.201 -4.275 -1.824
H -0.730 -2.573 -2.397
H -1.173 -3.461 0.518
H 1.217 -0.198 -2.416
H -0.467 -0.774 -0.878
H -1.286 0.739 3.176
H 0.528 2.667 3.318
H -0.813 3.220 2.342
H 1.927 2.694 1.403
H 0.568 3.206 0.415

Bond lengths, start to saddle to product (Å; atoms in order): N1–C2 1.46, 1.54, 3.68; C3–H17 1.09, 1.60, 3.99; N1–H17 2.73, 1.22, 1.01


CCCC(O)(CCN)SS → CCCC(=O)CCN.SS

Reactant (Å):
C -1.786 2.245 1.226
C -1.405 0.930 0.561
C -0.170 1.108 -0.319
C 0.368 -0.167 -0.960
O -0.734 -0.980 -1.296
C 1.395 -0.919 -0.110
C 0.911 -1.356 1.264
N 1.966 -2.144 1.900
S 1.356 0.227 -2.484
S 0.039 1.213 -3.685
H -2.691 2.138 1.823
H -1.968 3.019 0.480
H -0.991 2.598 1.882
H -2.227 0.571 -0.057
H -1.239 0.168 1.321
H 0.643 1.564 0.251
H -0.433 1.809 -1.113
H -0.397 -1.740 -1.782
H 2.284 -0.299 0.015
H 1.710 -1.808 -0.668
H 0.735 -0.481 1.887
H -0.041 -1.888 1.165
H 2.115 -3.004 1.388
H 1.691 -2.410 2.835
H -0.606 0.150 -4.188

Transition state (Å), 45 kcal/mol above it:
C -2.046 2.352 0.996
C -1.600 0.969 0.548
C -0.218 1.021 -0.112
C 0.235 -0.304 -0.590
O -0.591 -0.984 -1.302
C 1.449 -0.947 -0.015
C 1.094 -1.470 1.387
N 2.285 -2.062 1.980
S 1.347 -0.310 -3.080
S -0.000 1.097 -3.789
H -3.025 2.310 1.471
H -2.110 3.032 0.147
H -1.344 2.777 1.712
H -2.310 0.546 -0.161
H -1.568 0.294 1.407
H 0.523 1.459 0.556
H -0.281 1.636 -1.022
H 0.093 -1.181 -2.173
H 2.261 -0.230 0.074
H 1.764 -1.777 -0.645
H 0.783 -0.636 2.018
H 0.243 -2.157 1.308
H 2.551 -2.897 1.476
H 2.101 -2.343 2.933
H -1.108 0.344 -3.788

Product (Å), at 5 kcal/mol:
C -2.807 2.208 0.447
C -2.180 0.850 0.165
C -0.665 0.898 0.238
C 0.005 -0.424 -0.034
O -0.620 -1.400 -0.402
C 1.489 -0.507 0.229
C 1.728 -1.110 1.611
N 3.162 -1.165 1.883
S 0.758 -1.907 -3.418
S 0.934 0.135 -3.313
H -3.894 2.155 0.412
H -2.484 2.948 -0.286
H -2.520 2.573 1.434
H -2.475 0.493 -0.821
H -2.548 0.108 0.875
H -0.322 1.258 1.214
H -0.259 1.607 -0.491
H 0.116 -2.087 -2.248
H 1.955 0.476 0.180
H 1.940 -1.151 -0.527
H 1.269 -0.476 2.371
H 1.230 -2.084 1.654
H 3.606 -1.822 1.255
H 3.328 -1.502 2.821
H -0.220 0.464 -3.911

Bond lengths, start to saddle to product (Å; atoms in order): C4–S9 1.86, 2.73, 3.77; O5–H18 0.96, 1.12, 2.10; S9–H18 2.73, 1.78, 1.35


C1O[C@H]2SC[C@@H]12 → C=CCSC=O

Reactant (Å):
C -0.777 0.131 -1.102
O -1.377 -1.025 -0.463
C -0.633 -0.787 0.719
S 1.077 -1.477 0.762
C 1.390 0.278 0.313
C -0.108 0.567 0.214
H -0.073 -0.161 -1.883
H -1.541 0.791 -1.505
H -1.208 -0.974 1.620
H 1.886 0.807 1.122
H 1.948 0.407 -0.611
H -0.467 1.497 0.644

Transition state (Å), 47 kcal/mol above it:
C -0.833 0.301 -0.896
O -1.519 -0.827 -0.120
C -0.707 -1.365 0.744
S 0.983 -1.245 0.917
C 1.329 0.432 0.359
C 0.070 1.072 -0.077
H -0.350 -0.299 -1.680
H -1.663 0.862 -1.309
H -1.084 -2.287 1.175
H 1.768 0.935 1.218
H 2.113 0.326 -0.409
H 0.011 2.148 -0.089

Product (Å), at -23 kcal/mol:
C 0.160 1.064 -1.982
O -1.287 -0.430 2.123
C -0.754 -1.456 1.781
S 0.581 -1.586 0.649
C 0.792 0.173 0.250
C -0.191 0.639 -0.770
H 1.197 1.092 -2.289
H -0.579 1.399 -2.696
H -1.060 -2.443 2.154
H 0.677 0.712 1.189
H 1.815 0.277 -0.104
H -1.233 0.616 -0.473

Bond lengths, start to saddle to product (Å; atoms in order): C1–O2 1.45, 1.53, 4.60; C3–C6 1.54, 2.69, 3.35